Computed reactions, easiest found (gas phase, no zero-point energy; products apart; closed-shell steps only; machine-learned potential)

product, reaction energy, barrier (kcal/mol)

Start: CCC/C(Cl)=C/C(C)=O
C=C.C=C(Cl)CC(C)=O	+28.9 ± 0.6	61.2 ± 0.7
CCCC(Cl)=C=C(C)O	+23.6 ± 0.6	63.7 ± 0.6
C=C(O)/C=C(\Cl)CCC	+11.1 ± 0.6	67.4 ± 0.6
CCC[C@H](Cl)[C@@H]1CC1=O	+26.7 ± 0.6	81.2 ± 2.1